Calculated start, saddle point and product (gas phase, no zero-point energy; machine-learned potential, ±0.02 eV)

O=C(CO)C(O)B(O)O → O=CC(=O)C(O)B(O)O.[H][H] (loss of hydrogen)

16
reactant, positions in Å
O 1.0 -1.5 -0.9
C 0.6 -0.4 -1.8
C -0.1 0.7 -1.1
O 0.0 1.9 -1.5
C -0.8 0.5 0.2
O -1.4 -0.9 0.1
B 0.1 0.5 1.4
O 1.3 -0.2 1.5
O -0.3 1.3 2.5
H 0.2 -1.9 -0.6
H 1.5 -0.1 -2.3
H -0.1 -0.8 -2.6
H -1.6 1.2 0.2
H -2.0 -1.0 0.8
H 1.5 -0.7 0.7
H 0.4 1.3 3.2

16
transition state, 3.97 eV above the reactant
O 1.4 -1.2 -0.8
C 0.7 -0.5 -1.6
C 0.1 0.7 -1.1
O 0.4 1.8 -1.5
C -0.8 0.5 0.1
O -1.5 -0.8 -0.1
B 0.0 0.6 1.5
O 1.1 -0.2 1.7
O -0.4 1.3 2.5
H 0.1 -1.6 -1.4
H 1.2 -0.3 -2.6
H -0.3 -1.2 -2.1
H -1.6 1.3 0.1
H -1.7 -1.1 0.8
H 1.4 -0.7 0.8
H 0.1 1.3 3.3

16
product, 1.33 eV relative to the reactant
O 1.7 -1.2 -0.7
C 1.1 -0.5 -1.4
C 0.2 0.6 -0.9
O 0.3 1.7 -1.5
C -0.6 0.4 0.3
O -1.2 -1.0 0.1
B 0.2 0.5 1.6
O 1.2 -0.3 1.9
O -0.1 1.5 2.5
H -1.8 -1.0 -2.4
H 1.3 -0.5 -2.5
H -1.7 -0.6 -3.0
H -1.4 1.1 0.3
H -1.1 -1.4 1.0
H 1.5 -0.9 1.2
H 0.5 1.6 3.3

Bond lengths, start to saddle to product (Å; atoms in order): O1–H10 0.96, 1.49, 3.89; C2–H12 1.09, 1.32, 3.24; H10–H12 2.26, 0.94, 0.74


CC(O)(F)[SiH3] → CC(O)[SiH2]F

12
reactant, positions in Å
C -0.5 0.9 -1.1
C -0.5 -0.1 0.0
O -1.3 0.5 1.0
F -1.2 -1.2 -0.4
Si 1.2 -0.7 0.6
H 0.0 0.5 -2.0
H -1.5 1.1 -1.4
H 0.0 1.8 -0.8
H -1.3 -0.1 1.8
H 1.9 -1.4 -0.4
H 2.0 0.5 1.0
H 1.0 -1.5 1.8

12
transition state, 0.98 eV above the reactant
C -0.6 1.0 -1.1
C -0.4 0.3 0.2
O -1.3 0.6 1.0
F -0.4 -1.6 -0.3
Si 1.0 -0.9 0.5
H -0.1 0.5 -1.9
H -1.7 1.2 -1.3
H -0.1 2.0 -1.0
H -1.1 0.2 1.9
H 1.9 -1.6 -0.5
H 2.1 0.1 1.0
H 0.7 -1.6 1.8

12
product, -1.81 eV relative to the reactant
C -0.2 1.0 -1.0
C 0.1 0.5 0.3
O -0.9 0.8 1.2
F -0.8 -2.1 -0.5
Si 0.4 -1.4 0.3
H 0.5 0.9 -1.8
H -1.2 0.6 -1.4
H -0.4 2.1 -1.0
H -0.7 0.5 2.1
H 1.6 -1.7 -0.5
H 1.1 1.0 0.6
H 0.4 -1.9 1.6

Bond lengths, start to saddle to product (Å; atoms in order): C2–F4 1.41, 2.00, 2.84; Si5–H11 1.47, 1.52, 2.46; C2–H11 2.77, 2.58, 1.10; F4–Si5 2.66, 1.83, 1.59